Calculated reactions, lowest barriers found (gas phase, no zero-point energy; reactants and products apart; closed-shell steps only)

**CCC[C@H]1C[C@@]1(CCC)NO**
* C=C.CCC[C@@]1(NO)C[C@@H]1C, activation energy 387 ± 9 kJ/mol, ΔE = +115 ± 3 kJ/mol

**CN1C=C2C(C1=O)N2O**
* C[N+]1=C/C(=N\O)C=C1[O-], activation energy 14 ± 3 kJ/mol, ΔE = -183 ± 3 kJ/mol

**C=NCCCC.CBNC1=CC1**
* CBNC1(C/N=C/CCC)CC1, activation energy 105 ± 4 kJ/mol, ΔE = -217 ± 4 kJ/mol

**C[Si@H](Cl)[C@@]1(C(N)=S)CO1**
* C[Si@H](Cl)[C@@]1(C(=N)S)CO1, activation energy 184 ± 3 kJ/mol, ΔE = +58 ± 3 kJ/mol
* C[SiH](Cl)/C(C=O)=C(\N)S, activation energy 217 ± 9 kJ/mol, ΔE = -57 ± 3 kJ/mol
* C/[Si](Cl)=C(/CO)C(N)=S, activation energy 273 ± 3 kJ/mol, ΔE = +14 ± 3 kJ/mol
* C[Si-](Cl)C1(C(N)=S)C[OH+]1, activation energy 278 ± 3 kJ/mol, ΔE = +264 ± 3 kJ/mol

**CCCC(C)C(O)O**
* CCCC(C)C=O.O, activation energy 195 ± 1 kJ/mol, ΔE = +42 ± 1 kJ/mol
* CCC/C(C)=C/O.O, activation energy 297 ± 1 kJ/mol, ΔE = +73 ± 1 kJ/mol
* CCC/C(C)=C\O.O, activation energy 299 ± 1 kJ/mol, ΔE = +72 ± 1 kJ/mol
* CCCCC.O=CO, activation energy 346 ± 1 kJ/mol, ΔE = +7 ± 1 kJ/mol
* C=CC(O)O.CCC, activation energy 390 ± 8 kJ/mol, ΔE = +107 ± 1 kJ/mol

**N=C(N)Cc1ccncc1**
* Cc1ccncc1.N=C=N, activation energy 394 ± 3 kJ/mol, ΔE = +90 ± 3 kJ/mol
* Cc1ccncc1.N#CN, activation energy 426 ± 3 kJ/mol, ΔE = +75 ± 3 kJ/mol
* NC1=NC2CN=CC=C2C1, activation energy 440 ± 3 kJ/mol, ΔE = +79 ± 3 kJ/mol
* NC1=N[C@H]2C=NC=C[C@@H]2C1, activation energy 473 ± 3 kJ/mol, ΔE = +108 ± 3 kJ/mol

**CC(C)N=N**
* CC(C)=[N+]=[N-].[H][H], activation energy 232 ± 2 kJ/mol, ΔE = +133 ± 1 kJ/mol
* CC(C)=[NH+][NH-], activation energy 266 ± 2 kJ/mol, ΔE = +65 ± 2 kJ/mol
* CC(C)=NN, activation energy 293 ± 1 kJ/mol, ΔE = -28 ± 2 kJ/mol
* C.CC=[N+]=[N-], activation energy 303 ± 2 kJ/mol, ΔE = +73 ± 1 kJ/mol

**OC1(SC#CCl)CN1**
* OC1=NC1.S=C=CCl, activation energy 156 ± 3 kJ/mol, ΔE = +42 ± 2 kJ/mol
* O=C1CN1.S=C=CCl, activation energy 158 ± 3 kJ/mol, ΔE = +9 ± 2 kJ/mol
* NCC(=O)SC#CCl, activation energy 172 ± 2 kJ/mol, ΔE = -115 ± 2 kJ/mol
* N=C(O)CC(Cl)=C=S, activation energy 176 ± 2 kJ/mol, ΔE = -200 ± 2 kJ/mol
* OC1=NC1.SC#CCl, activation energy 217 ± 2 kJ/mol, ΔE = +108 ± 2 kJ/mol
* C/N=C(/O)SC#CCl, activation energy 270 ± 3 kJ/mol, ΔE = -84 ± 2 kJ/mol